Lowest calculated barriers found (gas phase, no zero-point energy; relative to separate molecules; products apart, ions in contact; closed-shell steps only)

# C=NC1(C#N)CO1
  N#CC1=NCOC1   Ea = 155 ± 2 kJ/mol; reaction energy -112 ± 2 kJ/mol
  C/N=C(/C#N)C=O   Ea = 202 ± 2 kJ/mol; reaction energy -71 ± 2 kJ/mol
  N#CC1=NCCO1   Ea = 206 ± 2 kJ/mol; reaction energy -133 ± 2 kJ/mol
  C#N.N=C=C1CO1   Ea = 274 ± 2 kJ/mol; reaction energy +189 ± 2 kJ/mol

# C/C=C(\Cl)NF.CC1NCCO1
  CC[C@@](Cl)(NF)N1CCO[C@H]1C   Ea = 227 ± 4 kJ/mol; reaction energy -93 ± 4 kJ/mol

# N/C=C/OC(N)O
  NC=O.NCC=O   Ea = 118 ± 2 kJ/mol; reaction energy -36 ± 2 kJ/mol
  N=CO.NCC=O   Ea = 155 ± 2 kJ/mol; reaction energy +9 ± 2 kJ/mol
  N.N/C=C/OC=O   Ea = 168 ± 2 kJ/mol; reaction energy -1 ± 2 kJ/mol
  N/C=C/O.N=CO   Ea = 206 ± 2 kJ/mol; reaction energy +48 ± 2 kJ/mol
  N=CO/C=C/N.O   Ea = 208 ± 2 kJ/mol; reaction energy +42 ± 2 kJ/mol

# CSS[C@@H]1OC(C)=C[C@H]1C
  CSS[C@H]1[C@H](C)[C@@H]1C(C)=O   Ea = 219 ± 3 kJ/mol; reaction energy +21 ± 3 kJ/mol
  CSSC/C(C)=C\C(C)=O   Ea = 258 ± 3 kJ/mol; reaction energy -12 ± 3 kJ/mol
  CSS/C=C(/C)CC(C)=O   Ea = 272 ± 3 kJ/mol; reaction energy -3 ± 3 kJ/mol

# C=N/C(=N/C(C)=O)SN
  CC(=O)N1CN=C1SN   Ea = 149 ± 3 kJ/mol; reaction energy +16 ± 3 kJ/mol
  C=NC1=NC(C)(O)NS1   Ea = 156 ± 3 kJ/mol; reaction energy -6 ± 3 kJ/mol
  C=NC#N.CC(=O)[NH2+][S-]   Ea = 189 ± 3 kJ/mol; reaction energy +156 ± 3 kJ/mol
  CN=C=NC(C)=O.N=S   Ea = 233 ± 3 kJ/mol; reaction energy +155 ± 9 kJ/mol
  C#N.CC(=O)N[C]SN   Ea = 292 ± 3 kJ/mol; reaction energy +132 ± 3 kJ/mol

# NC1=NC(F)CNC1
  N=C1CNCC(F)N1   Ea = 184 ± 2 kJ/mol; reaction energy -7 ± 2 kJ/mol
  F.N=C1CNCC=N1   Ea = 223 ± 2 kJ/mol; reaction energy +81 ± 2 kJ/mol
  C=C(N)/N=C/F.C=N   Ea = 281 ± 2 kJ/mol; reaction energy +174 ± 2 kJ/mol
  [NH3+]C1=CNCC(F)[N-]1   Ea = 320 ± 3 kJ/mol; reaction energy +206 ± 2 kJ/mol
  N[C@@]12CN1C[C@@H](F)N2   Ea = 327 ± 2 kJ/mol; reaction energy +97 ± 2 kJ/mol
  C=NC/C(N)=N\CF   Ea = 330 ± 9 kJ/mol; reaction energy +88 ± 2 kJ/mol
  CNCC(F)N=C=N   Ea = 412 ± 2 kJ/mol; reaction energy +87 ± 2 kJ/mol
  CC1(F)N=C(N)CN1   Ea = 454 ± 3 kJ/mol; reaction energy -49 ± 2 kJ/mol

# COCO/C(C)=[NH+]\CBr
  C=O.CO/C(C)=[NH+]\CBr   Ea = 270 ± 3 kJ/mol; reaction energy +19 ± 3 kJ/mol
  C=O.CC(=O)[NH+](C)CBr   Ea = 324 ± 3 kJ/mol; reaction energy +52 ± 3 kJ/mol
  C.C/C(=[NH+]/CBr)OC=O   Ea = 363 ± 3 kJ/mol; reaction energy +3 ± 3 kJ/mol
  C.C=[O+]C.O=C=NCBr   Ea = 432 ± 3 kJ/mol; reaction energy +179 ± 3 kJ/mol

# CCC(C)N(C)C#CC=S
  C/C=C/C.CN=C=CC=S   Ea = 199 ± 3 kJ/mol; reaction energy +26 ± 3 kJ/mol
  C/C=C\C.CN=C=CC=S   Ea = 203 ± 3 kJ/mol; reaction energy +30 ± 3 kJ/mol
  C=CCC.CN=C=CC=S   Ea = 203 ± 3 kJ/mol; reaction energy +36 ± 3 kJ/mol
  C[C@@H]1CC[C@H](C2=CS2)N1C   Ea = 281 ± 3 kJ/mol; reaction energy +17 ± 3 kJ/mol
  CCC(C)SC=C=C=NC   Ea = 318 ± 9 kJ/mol; reaction energy -3 ± 3 kJ/mol
  C[C@@H]1C[C@](C)(C=S)[C]N1C   Ea = 375 ± 3 kJ/mol; reaction energy -15 ± 3 kJ/mol

# C=NCOC(CC#N)/N=C\C
  C=NC=O.CC/N=C/CC#N   Ea = 182 ± 3 kJ/mol; reaction energy +19 ± 3 kJ/mol
  C=C=NC(C)/N=C/OCN=C   Ea = 208 ± 3 kJ/mol; reaction energy +80 ± 3 kJ/mol
  C/C=N\C(=O)CC#N.C=NC   Ea = 217 ± 3 kJ/mol; reaction energy -4 ± 3 kJ/mol
  C=NCO/C=C/C#N.CC=N   Ea = 236 ± 3 kJ/mol; reaction energy +76 ± 3 kJ/mol
  CC1CNCOC(CC#N)=N1   Ea = 248 ± 3 kJ/mol; reaction energy -107 ± 3 kJ/mol
  C/C=N\C=C\C#N.C=NCO   Ea = 273 ± 3 kJ/mol; reaction energy +71 ± 3 kJ/mol

# CC(=O)O[C@H]1CC[C@@H]([C@@H]2CO2)CC1
  C1=CC[C@@H]([C@@H]2CO2)CC1.CC(=O)O   Ea = 235 ± 2 kJ/mol; reaction energy +71 ± 2 kJ/mol
  CC(=O)O[C@H]1CC[C@@H](C(C)=O)CC1   Ea = 281 ± 9 kJ/mol; reaction energy -117 ± 2 kJ/mol

# COC(=O)C1CCCCC1
  COC(O)=C1CCCCC1   Ea = 324 ± 2 kJ/mol; reaction energy +119 ± 2 kJ/mol
  C=CCCC/C=C(\O)OC   Ea = 335 ± 2 kJ/mol; reaction energy +201 ± 2 kJ/mol
  CO.O=C=C1CCCCC1   Ea = 359 ± 2 kJ/mol; reaction energy +178 ± 2 kJ/mol
  CO[C@]1(O)[C@H]2CC[C@@H]1CC2   Ea = 382 ± 2 kJ/mol; reaction energy +77 ± 2 kJ/mol
  CC(=O)OC1CCCCC1   Ea = 414 ± 9 kJ/mol; reaction energy -21 ± 2 kJ/mol

# CC(=O)[C@H]1CC[C@@H](C(C)C)CC1
  C=CC(CC/C=C(/C)O)C(C)C   Ea = 279 ± 2 kJ/mol; reaction energy +138 ± 2 kJ/mol